Lowest calculated barriers found (gas phase, electronic energies; products apart, ions in contact)

CC(=O)OC(C)CCN

| product | barrier (kcal/mol) | reaction energy (kcal/mol) | kind |
|---|---|---|---|
| CC(=O)NCCC(C)O | 44.9 ± 0.6 | -1.7 ± 0.6 |  |
| C=CCCN.CC(=O)O | 50.5 ± 0.6 | 18.0 ± 0.6 | loss of acetic acid |
| C/C=C/CN.CC(=O)O | 50.9 ± 0.6 | 16.5 ± 0.6 | loss of acetic acid |
| C=CC(C)OC(C)=O.N | 68.3 ± 0.6 | 15.6 ± 0.6 | loss of ammonia |
| C=C(O)OC(C)CCN | 74.3 ± 0.6 | 27.7 ± 0.6 | [1,3] hydrogen shift |
| C=C=O.CC(O)CCN | 77.9 ± 0.6 | 41.0 ± 0.6 | loss of ketene |
| CC(=O)CCN.CC=O | 92.9 ± 0.6 | 24.7 ± 0.6 | loss of acetaldehyde |


CC(CC(=O)O)OC(=O)CC1CCC1

| product | barrier (kcal/mol) | reaction energy (kcal/mol) | kind |
|---|---|---|---|
| C=CCC(=O)O.O=C(O)CC1CCC1 | 54.2 ± 0.6 | 19.3 ± 0.6 |  |


CC(CN(C)C)OC(=O)CS

| product | barrier (kcal/mol) | reaction energy (kcal/mol) | kind |
|---|---|---|---|
| C=CCN(C)C.O=C(O)CS | 49.4 ± 0.8 | 19.4 ± 0.8 |  |
| CC(CN(C)C)[O+]=C=O.C[S-] | 101.0 ± 2.2 | 76.3 ± 2.1 |  |


CC(CP(C)C)OC(=O)CC(F)(F)F

| product | barrier (kcal/mol) | reaction energy (kcal/mol) | kind |
|---|---|---|---|
| C/C=C\P(C)C.O=C(O)CC(F)(F)F | 48.2 ± 1.0 | 18.7 ± 1.0 |  |
| C=CCP(C)C.O=C(O)CC(F)(F)F | 49.6 ± 1.0 | 18.9 ± 1.0 |  |
| CC(CP(C)C)O/C(O)=C/C(F)(F)F | 70.5 ± 1.0 | 24.1 ± 1.0 | [1,3] hydrogen shift |
| CC(CP(C)C)OC(=O)C=C(F)F.F | 76.7 ± 1.0 | 29.2 ± 1.0 | loss of hydrogen fluoride |
| CC(=O)CC(F)(F)F.CC1CP(C)O1 | 96.5 ± 1.0 | 23.8 ± 1.0 |  |


CC(CB(O)O)OC(=O)CCO

| product | barrier (kcal/mol) | reaction energy (kcal/mol) | kind |
|---|---|---|---|
| C=C(O)OC(C)CB(O)O.C=O | 46.4 ± 0.8 | 45.7 ± 0.8 | loss of formaldehyde |
| C=CCB(O)O.O=C(O)CCO | 46.7 ± 0.8 | 14.1 ± 0.8 |  |
| C=O.CC(=O)OC(C)CB(O)O | 87.8 ± 0.8 | 15.6 ± 0.8 | loss of formaldehyde |
| CC1CB(O)OC(=O)O1.CCO | 89.4 ± 0.8 | 10.1 ± 0.8 | loss of ethanol |


C=C(C)CC(C)OC(C)=O

| product | barrier (kcal/mol) | reaction energy (kcal/mol) | kind |
|---|---|---|---|
| C=CCC(=C)C.CC(=O)O | 53.3 ± 0.4 | 19.3 ± 0.4 | loss of acetic acid |
| C=C1OC[C@@H](C)C[C@H](C)O1 | 70.4 ± 0.5 | 21.7 ± 0.4 |  |
| C=C1CO[C@@H](C)O[C@H](C)C1 | 71.3 ± 0.4 | 20.7 ± 0.4 |  |
| C=C(C)CC(C)O.C=C=O | 76.8 ± 0.4 | 41.1 ± 0.4 | loss of ketene |


CC(CCF)OC(=O)CF

| product | barrier (kcal/mol) | reaction energy (kcal/mol) | kind |
|---|---|---|---|
| C=CCCF.O=C(O)CF | 51.5 ± 0.7 | 20.0 ± 0.7 |  |
| C/C=C\CF.O=C(O)CF | 53.9 ± 0.7 | 20.1 ± 0.7 |  |
| C=CC(C)OC(=O)CF.F | 64.4 ± 0.7 | 14.7 ± 0.7 | loss of hydrogen fluoride |
| CC(CCF)O/C(O)=C\F | 75.3 ± 0.7 | 30.4 ± 0.7 | [1,3] hydrogen shift |


CC(=O)CCC(=O)OC(C)C

| product | barrier (kcal/mol) | reaction energy (kcal/mol) | kind |
|---|---|---|---|
| CC(C)OC1=CCC(C)(O)O1 | 52.2 ± 0.5 | 24.8 ± 0.4 |  |
| C=C1CCC(O)(OC(C)C)O1 | 54.4 ± 0.4 | 21.8 ± 0.4 |  |
| CC(=O)CC=C=O.CC(C)O | 79.0 ± 0.5 | 43.2 ± 0.4 |  |
| C.CC(C)OC(=O)CC=C=O | 92.2 ± 0.4 | 29.7 ± 0.4 | loss of methane |
| CC(=O)CCC(C)=O.CC=O | 95.2 ± 0.5 | 26.1 ± 0.4 | loss of acetaldehyde |


CC#CCC(=O)OC(C)COC(F)(F)F

| product | barrier (kcal/mol) | reaction energy (kcal/mol) | kind |
|---|---|---|---|
| C=CCOC(F)(F)F.CC#CCC(=O)O | 53.2 ± 1.1 | 19.1 ± 1.1 |  |
| C=COC(=O)CC#CC.COC(F)(F)F | 93.6 ± 2.3 | 28.3 ± 1.1 |  |
| CC#CCC(=O)COC(F)(F)F.CC=O | 98.1 ± 1.1 | 27.8 ± 1.1 | loss of acetaldehyde |


CC(C)OC(=O)CC1CO1

| product | barrier (kcal/mol) | reaction energy (kcal/mol) | kind |
|---|---|---|---|
| C=CC.O=C(O)CC1CO1 | 51.4 ± 0.4 | 19.1 ± 0.4 | loss of propene |
| CC(C)OC(=O)/C=C\CO | 57.1 ± 0.4 | -12.0 ± 0.4 |  |
| CC(C)OC(=O)CCC=O | 60.4 ± 2.0 | -24.1 ± 0.4 |  |
| CC(=O)CC(=O)OC(C)C | 60.8 ± 2.0 | -27.8 ± 0.4 |  |


CC(=O)OC(C)CCCO

| product | barrier (kcal/mol) | reaction energy (kcal/mol) | kind |
|---|---|---|---|
| C=CCCCO.CC(=O)O | 50.1 ± 0.4 | 18.0 ± 0.4 | loss of acetic acid |
| C/C=C/CCO.CC(=O)O | 50.9 ± 0.4 | 15.0 ± 0.4 | loss of acetic acid |
| C=CCC(C)OC(C)=O.O | 70.5 ± 0.4 | 11.4 ± 0.4 | loss of water |
| C=C(O)OC(C)CCCO | 73.3 ± 0.4 | 28.8 ± 0.4 | [1,3] hydrogen shift |
| C=C=O.CC(O)CCCO | 76.8 ± 0.4 | 41.1 ± 0.4 | loss of ketene |
| C=O.CCC(C)OC(C)=O | 93.7 ± 0.4 | 17.7 ± 0.4 | loss of formaldehyde |
| CC(C)=O.O=CCCCO | 93.9 ± 0.4 | 25.0 ± 0.4 | loss of acetone |


CC(=O)CCC(C)OC(=O)CC#N

| product | barrier (kcal/mol) | reaction energy (kcal/mol) | kind |
|---|---|---|---|
| C=CCCC(C)=O.N#CCC(=O)O | 49.9 ± 0.9 | 21.5 ± 0.9 |  |
| C/C=C/CC(C)=O.N#CCC(=O)O | 51.8 ± 0.9 | 20.0 ± 0.9 |  |
| CC(=O)CCC(C)O.N#CC=C=O | 70.8 ± 0.9 | 40.6 ± 0.9 |  |
| C/C(O)=C/CC(C)OC(=O)CC#N | 74.0 ± 0.9 | 8.3 ± 0.9 | [1,3] hydrogen shift |